Computed reactions, easiest found (electronic energies, gas phase; products apart; closed-shell steps only)

CNNC(C)CC(=O)Cl

| product | reaction energy (kJ/mol) | barrier (kJ/mol) |
|---|---|---|
| CNNC(C)C=C=O.Cl | +129 ± 3 | 193 ± 3 |
| C=N.CC(N)CC(=O)Cl | -16 ± 3 | 301 ± 3 |
| CC(C)NN(C)C(=O)Cl | -38 ± 3 | 341 ± 3 |

---

CC1C=CO1

| product | reaction energy (kJ/mol) | barrier (kJ/mol) |
|---|---|---|
| C/C=C/C=O | -113 ± 1 | 105 ± 1 |
| CC1=[O+][CH-]C1 | +183 ± 1 | 263 ± 1 |
| C#C.CC=O | +67 ± 1 | 278 ± 1 |
| CC1C=[O+][CH-]1 | +204 ± 1 | 340 ± 1 |